Computed reactions, easiest found (gas phase, no zero-point energy; reactants and products apart; closed-shell steps only; machine-learned potential)

**F/C=C1\C=CS1**
  FC=C=CC=S   ΔE = 9.9 ± 0.4 kcal/mol, barrier 35.1 ± 0.4 kcal/mol  (ring opening)

* * *

**CC1=CC(F)C1.N=C1CC12CS2**
  C=C1C[C@H](F)[C@H]1N[C@@H]1C[C@@]12CS2   ΔE = -27.4 ± 0.8 kcal/mol, barrier 37.4 ± 0.8 kcal/mol  (addition)
  C[C@H]1C[C@@H](F)[C@@H]1NC1=C[C@]12CS2   ΔE = -15.7 ± 0.8 kcal/mol, barrier 50.8 ± 0.8 kcal/mol  (addition)

* * *

**CNCC1=C(C)NC1**
  C=C(CNC)C(C)=N   ΔE = -20.0 ± 0.6 kcal/mol, barrier 31.8 ± 0.6 kcal/mol  (ring opening)
  C=N.CC#CCNC   ΔE = 24.9 ± 0.6 kcal/mol, barrier 77.6 ± 2.1 kcal/mol  (retro-[2+2] cycloaddition)
  [CH2-]C1=C(CNC)C[NH2+]1   ΔE = 48.6 ± 0.6 kcal/mol, barrier 78.8 ± 0.6 kcal/mol  ([1,3] hydrogen shift)

* * *

**CC(C)=C(C)COC#N**
  C=C(C)C(C)(C)N=C=O   ΔE = -26.2 ± 0.6 kcal/mol, barrier 15.1 ± 0.6 kcal/mol  ([3,3] sigmatropic shift)
  C=C1COC(=N)C1(C)C   ΔE = -19.3 ± 0.7 kcal/mol, barrier 79.2 ± 0.6 kcal/mol
  CC(C)=C1COC(=N)C1   ΔE = -20.0 ± 0.6 kcal/mol, barrier 82.6 ± 0.7 kcal/mol

* * *

**NC(N)=C=C=O**
  N=C(N)C=C=O   ΔE = -7.0 ± 0.4 kcal/mol, barrier 41.4 ± 0.4 kcal/mol  ([1,3] hydrogen shift)
  N=C([NH3+])C#C[O-]   ΔE = 31.6 ± 0.4 kcal/mol, barrier 50.3 ± 0.4 kcal/mol  ([1,3] hydrogen shift)
  N=C(N)C#CO   ΔE = 25.9 ± 0.4 kcal/mol, barrier 56.5 ± 0.4 kcal/mol  ([1,5] hydrogen shift)
  NC#CC(N)=O   ΔE = 5.7 ± 0.4 kcal/mol, barrier 65.7 ± 0.4 kcal/mol  ([1,3] shift of a group)

* * *

**N=C1CCCCC1=S**
  N=C1CCCC=C1S   ΔE = -3.3 ± 0.6 kcal/mol, barrier 60.6 ± 0.6 kcal/mol  ([1,3] hydrogen shift)
  C=CCC(=N)C(=C)S   ΔE = 24.1 ± 0.6 kcal/mol, barrier 66.8 ± 0.6 kcal/mol
  [NH2+]=C1CCCC=C1[S-]   ΔE = 5.7 ± 0.6 kcal/mol, barrier 68.6 ± 0.6 kcal/mol  ([1,4] hydrogen shift)
  C=CCC(=S)C(=C)N   ΔE = 20.6 ± 0.6 kcal/mol, barrier 74.0 ± 0.6 kcal/mol